Lowest calculated barriers found (gas phase, no zero-point energy; products apart; machine-learned potential, ±0.6 kcal/mol)

reaction, barrier, reaction energy (kcal/mol)
C/C=C(/C(C)=O)N(C)OC -> C=O.CC/C(=N/C)C(C)=O | 29.8 | -22.0
Cn1ccn(F)c1=N -> C/N=C/C=N\C(=N)F | 16.2 | -33.3